Computed reactions and their energies (electronic energies, gas phase; products apart; closed-shell steps only; machine-learned potential, ±0.6 kcal/mol)

reactant: C=C(C)[C@@H:1](O)[C@@:2](CC)(CF)[OH:3]
product: C=C(C)[CH2:1]O.CC[C:2](CF)=[O:3]
bonds: broken C1-C2, O3-H4; formed C1-H4
reaction energy: +14.9 kcal/mol

reactant: C=C(C)[C@@H](O)[C@@:1](CF)([OH:2])[CH2:3]C
product: C=C(C)C(O)[C:1](CF)=[O:2].C[CH3:3]
bonds: broken C1-C3, O2-H4; formed C3-H4
reaction energy: +14.6 kcal/mol

* * *

reactant: CC1=N[CH2:1]NCC1=[S:2]
product: CC1=C([SH:2])CN[CH:1]=N1
bonds: broken C1-H3; formed S2-H3
reaction energy: -7.5 kcal/mol

reactant: CC1=N[CH2:1][NH:2][CH2:3]C1=[S:4]
product: C/C(=N/[CH:1]=[NH:2])C(=[CH2:3])[SH:4]
bonds: broken C1-H5, N2-C3; formed S4-H5
reaction energy: +11.9 kcal/mol

reactant: S=C1CNC[N:2]=C1[CH3:1]
product: S=C1CNC[NH:2]C1=[CH2:1]
bonds: broken C1-H3; formed N2-H3
reaction energy: +7.7 kcal/mol

reactant: CC1=[N:1][CH2:2][NH:3]CC1=S
product: CC(C(=S)C[N:3]=[CH2:2])=[NH:1]
bonds: broken N1-C2, N3-H4; formed N1-H4
reaction energy: +16.7 kcal/mol

* * *

reactant: CSC1=C(Cl)[S:1][CH2:2][CH2:3][O:4]1
product: CSC(C(Cl)=[S:1])=[O:4].[CH2:2]=[CH2:3]
bonds: broken S1-C2, C3-O4
reaction energy: +15.4 kcal/mol

reactant: CSC1=[C:1](Cl)S[CH2:2][CH2:3][O:4]1
product: CSC([CH:1](Cl)S[CH:2]=[CH2:3])=[O:4]
bonds: broken C2-H5, C3-O4; formed C1-H5
reaction energy: -4.4 kcal/mol

reactant: CS[C:1]1=C(Cl)[S:2][CH2:3][CH2:4]O1
product: CS[CH:1](O[CH:4]=[CH2:3])C(Cl)=[S:2]
bonds: broken S2-C3, C4-H5; formed C1-H5
reaction energy: +16.7 kcal/mol

* * *

reactant: COC[C@@H](O[CH:2]=[CH2:1])[C@@H](C)[NH2:3]
product: COC[C@H]1O[C@H:2]([CH3:1])[NH:3][C@@H]1C
bonds: broken N3-H4; formed C1-H4, C2-N3
reaction energy: -20.1 kcal/mol

reactant: C=CO[C@H:1](COC)[C@@H](C)[NH2:2]
product: C=CO[C-:1](COC)C(C)[NH3+:2]
bonds: broken C1-H3; formed N2-H3
reaction energy: +61.6 kcal/mol

* * *

reactant: F[C@@H]1N=C1[C@H]([NH2:1])[SH:2]
product: F[C@@H]1N=C1[C@H]([NH3+:1])[S-:2]
bonds: broken S2-H3; formed N1-H3
reaction energy: +20.1 kcal/mol

reactant: F[C@@H]1N=C1[C@H:2]([NH2:1])[SH:3]
product: FC1N=C1[CH:2]=[NH:1].[SH2:3]
bonds: broken N1-H4, C2-S3; formed S3-H4
reaction energy: +17.2 kcal/mol

reactant: N[C@H]([SH:1])[C:2]1=[N:3][C@H]1F
product: N[C@@H]1[S:1][C@@:2]12[C@H](F)[NH:3]2
bonds: broken S1-H4; formed S1-C2, N3-H4
reaction energy: +0.9 kcal/mol

reactant: N[C@H:1](S)C1=N[C@H:2]1[F:3]
product: N/[C:1](S)=C1N=[CH:2]/1.[FH:3]
bonds: broken C1-H4, C2-F3; formed F3-H4
reaction energy: +27.2 kcal/mol

* * *

reactant: C[C:1](PCNSBr)([NH2:2])[NH2:3]
product: C[C:1](PCNSBr)=[NH:2].[NH3:3]
bonds: broken C1-N3, N2-H4; formed N3-H4
reaction energy: +14.6 kcal/mol

reactant: CC(N)(N)[PH:1][CH2:2][NH:3][S:4]Br
product: CC(N)(N)[PH:1][S:4]Br.[CH2:2]=[NH:3]
bonds: broken P1-C2, N3-S4; formed P1-S4
reaction energy: +11.0 kcal/mol

reactant: N[C:2](PCNSBr)([CH3:1])[NH2:3]
product: N[C:2](PCNSBr)=[NH:3].[CH4:1]
bonds: broken C1-C2, N3-H4; formed C1-H4
reaction energy: +7.2 kcal/mol